Lowest calculated barriers found (electronic energies, gas phase; relative to separate molecules; ±0.8 kcal/mol)

reactant: CCC#CNC.CN(O)C(=O)Br
product: CC/C=C(\NC)ON(C)C(=O)Br
barrier: 21.6 kcal/mol
reaction energy: -34.4 kcal/mol

reactant: CCC#CNC.CN(O)C(=O)Br
product: CC=C=C(NC)C(O)(Br)N(C)O
barrier: 35.4 kcal/mol
reaction energy: -10.7 kcal/mol

reactant: CCC#CNC.CN(O)C(=O)Br
product: CC=C=C(NC)OC(Br)N(C)O
barrier: 42.7 kcal/mol
reaction energy: 1.3 kcal/mol

reactant: CCC#CNC.CN(O)C(=O)Br
product: CCC(=C=NC)OC(Br)N(C)O
barrier: 51.4 kcal/mol
reaction energy: -3.5 kcal/mol